Substitution at carbon, calculated (gas phase, electronic energies; relative to the pair in contact; products in contact; closed-shell steps only; ±3 kJ/mol)

barrier, reaction energy in kJ/mol
- [F-].[SiH3]/C=C/CCl → FC/C=C/[SiH3].[Cl-]: 31, -109
- ClC/C=C\Br.[F-] → FC/C=C\Br.[Cl-]: 38, -86
- CC(C)(C)/C=C/CCl.[F-] → CC(C)(C)/C=C/CF.[Cl-]: 40, -109
- [C-]#N.[SiH3]/C=C/CCl → N#CC/C=C/[SiH3].[Cl-]: 43, -166
- CC(=O)O/C=C/CCl.[C-]#N → CC(=O)C#N.[O-]/C=C/CCl: 44, -1
- COC/C=C/CCl.[F-] → COC/C=C/CF.[Cl-]: 44, -97
- C#C/C=C/CCl.C=C[O-] → C#C/C=C/COC=C.[Cl-]: 45, -98
- C=C(C)/C=C\CCl.O=N[O-] → C=C(C)/C=C\CON=O.[Cl-]: 47, -35
- CO/C=C/CCl.[OH-] → CO/C=C/CO.[Cl-]: 48, -148
- ClC/C=C/CCl.[C-]#N → N#CC/C=C/CCl.[Cl-]: 55, -145
- C=C(C)/C=C/CCl.CC(=O)[O-] → C=C(C)/C=C/COC(C)=O.[Cl-]: 55, -45
- [N-]=[N+]=[N-].[SiH3]/C=C\CCl → [Cl-].[N-]=[N+]=NC/C=C\[SiH3]: 56, -38
- Nc1ccc(/C=C/CCl)cc1.[F-] → Nc1ccc(/C=C/CF)cc1.[Cl-]: 56, -87
- C=CCCl.C=C[O-] → C=CCCC=O.[Cl-]: 57, -184
- C=CCCl.O=N[O-] → C=CCON=O.[Cl-]: 57, -37
- C#CC/C=C/CCl.[C-]#N → C#CC/C=C/CC#N.[Cl-]: 60, -155
- C=C[O-].CO/C=C/CCl → C=COC/C=C/OC.[Cl-]: 66, -78
- CC/C=C\CCl.[Br-] → CC/C=C\CBr.[Cl-]: 67, 25
- N#CC/C=C\CCl.[Br-] → N#CC/C=C\CBr.[Cl-]: 69, 22
- CC(C)/C=C/CCl.[Br-] → CC(C)/C=C/CBr.[Cl-]: 80, 27
- OB(O)/C=C/CCl.[Br-] → OB(O)/C=C/CBr.[Cl-]: 95, 23
- Cl/C=C/CCl.O=P([O-])(O)O → O=P(O)(O)OC/C=C/Cl.[Cl-]: 102, 22
- N/C=C/CCl.[Br-] → N/C=C/CBr.[Cl-]: 104, 67
- FC(F)(F)O/C=C/CCl.[Cl-] → Cl/C=C\CCl.[O-]C(F)(F)F: 171, 8
- CC#C/C=C\CCl.CC(=O)[O-] → CC(=O)OCCl.[CH-]=CC#CC: 346, 262